Calculated barriers (gas phase, electronic energies; relative to separate molecules; closed-shell steps only; from a machine-learned potential)

# CC1(C(=N)N)C=CN1
1. C/C(=C\C=N)C(=N)N; barrier 130 ± 2 kJ/mol
2. C/C(=C/C=N)C(=N)N; barrier 131 ± 2 kJ/mol
3. CC1(C(N)=[NH2+])C=C[N-]1; barrier 135 ± 2 kJ/mol
4. CC1=CCN1.N#CN; barrier 236 ± 2 kJ/mol
5. CC1=CCN1.N=C=N; barrier 309 ± 2 kJ/mol
6. C[C@@]12N=C[C@@H]1N[C@H]2N; barrier 333 ± 2 kJ/mol

# C[C@@H]1OC[C@H](C=N)C1(C)C
1. C=CC(C)(C)C(C=N)CO; barrier 291 ± 3 kJ/mol
2. CC1OC/C(=C/N)C1(C)C; barrier 292 ± 3 kJ/mol
3. CCC(C)(C)C(C=N)C=O; barrier 391 ± 9 kJ/mol
4. C[C@@H]1OC[C@@H]2[C@@H](N)C[C@]12C; barrier 398 ± 3 kJ/mol

# C[C@@H]1[C@@H](O)O[N+]1=O
1. CC(C=O)[N+](=O)O; barrier 57 ± 2 kJ/mol
2. O=[N+](O)[C@@H]1C[C@H]1O; barrier 204 ± 2 kJ/mol
3. CC(C=O)=[N+]=O.O; barrier 239 ± 2 kJ/mol
4. C=CC=[OH+].O=[NH+][O-]; barrier 409 ± 2 kJ/mol

# C[CH+]CC(F)F
1. CC(F)C[CH+]F; barrier 35 ± 2 kJ/mol
2. C[C+](C)C(F)F; barrier 89 ± 2 kJ/mol
3. CCC[C+](F)F; barrier 91 ± 2 kJ/mol
4. C/C=C/[CH+]F.F; barrier 128 ± 2 kJ/mol

# SOOC1COO1
1. C=O.O=COOS; barrier 121 ± 9 kJ/mol

# C#CCOCCl.C[C@@H]1[C@H](Cl)N1S
1. C[C@@H]1[C@H](Cl)N1S/C=C/COCCl; barrier 179 ± 4 kJ/mol
2. C=C(COCCl)SN1[C@H](C)[C@@H]1Cl; barrier 199 ± 9 kJ/mol